Calculated reactions, lowest barriers found (gas phase, electronic energies; products apart; closed-shell steps only)

# CC(C)NNC=C=C=O

| product | reaction energy (kcal/mol) | barrier (kcal/mol) |
|---|---|---|
| CC(C)N/N=C/C=C=O | -10.0 ± 0.6 | 44.9 ± 0.6 |
| CC(C)=N.N=CC=C=O | -15.3 ± 0.6 | 47.3 ± 0.6 |
| CC(C)NC(=C=O)C=N | -21.9 ± 0.6 | 67.4 ± 2.1 |
| C.C/C=N\NC=C=C=O | +12.6 ± 0.6 | 99.4 ± 0.6 |


# CC1OCC=NS1

| product | reaction energy (kcal/mol) | barrier (kcal/mol) |
|---|---|---|
| C=CN=S.CC=O | +37.9 ± 2.1 | 49.2 ± 2.1 |
| C=COC/C=N\S | +20.0 ± 0.5 | 70.2 ± 0.5 |
| C=CS/N=C\CO | +14.5 ± 0.5 | 72.6 ± 0.6 |
| C=CNSC(C)=O | -6.7 ± 0.5 | 79.7 ± 0.5 |


# C=NCNN=S

| product | reaction energy (kcal/mol) | barrier (kcal/mol) |
|---|---|---|
| C=NC/N=N/S | +1.4 ± 0.4 | 30.0 ± 0.4 |
| C=NCSN=N | +2.0 ± 0.4 | 31.8 ± 0.4 |
| [S-][NH+]1C=NCN1 | +2.1 ± 0.4 | 46.4 ± 2.1 |
| C1=NCSNN1 | -18.9 ± 0.4 | 56.8 ± 0.4 |


# C=NC(=O)C1=CC(C)C(C)=N1

| product | reaction energy (kcal/mol) | barrier (kcal/mol) |
|---|---|---|
| C=NC(=O)C1=NC(C)=C(C)C1 | -2.5 ± 0.8 | 26.9 ± 0.8 |
| C=NC(=O)C1=NC(C)C(C)=C1 | -1.6 ± 0.8 | 27.2 ± 0.8 |
| C=NC(=O)C1=NC(C)(C)C=C1 | -0.2 ± 0.8 | 39.8 ± 0.8 |
| C=NC(=O)C1=NC(C)=CC1C | -0.3 ± 0.8 | 45.1 ± 0.8 |
| C=[N+]1C([O-])=C2N=C(C)[C@H](C)[C@H]21 | +43.1 ± 0.8 | 52.9 ± 0.8 |
| C=NC(=O)C1=NC(=C)C(C)C1 | +2.6 ± 0.8 | 79.0 ± 0.8 |
| C=NC(=O)C1=N[C@H](C)[C@H]2C[C@@H]12 | +11.6 ± 0.8 | 80.0 ± 2.1 |


# ClC12CN(C1)SO2

| product | reaction energy (kcal/mol) | barrier (kcal/mol) |
|---|---|---|
| C=[N+]([S-])CC(=O)Cl | -28.3 ± 0.5 | 28.5 ± 0.5 |
| C=NC/C(Cl)=[O+]\[S-] | +11.1 ± 0.5 | 46.2 ± 2.1 |


# CC1=CC1N(O)SN

| product | reaction energy (kcal/mol) | barrier (kcal/mol) |
|---|---|---|
| CC(=C/SN)/C=N/O | -47.2 ± 0.6 | 47.7 ± 0.6 |
| C/C(O)=C/C=N/SN | -73.6 ± 0.6 | 56.5 ± 0.7 |


# CC[C@]1(Cl)N2C[C@]21CN

| product | reaction energy (kcal/mol) | barrier (kcal/mol) |
|---|---|---|
| CCC1=NCC1(Cl)CN | -22.0 ± 0.6 | 31.1 ± 0.7 |
| C=N/C(CN)=C(\Cl)CC | -17.6 ± 0.6 | 41.6 ± 2.1 |
| C/C=C1\N2CC12CN.Cl | +27.8 ± 0.6 | 42.3 ± 0.6 |


# CN1C[C@H]2[C@](C)(Br)C[C@]21C

| product | reaction energy (kcal/mol) | barrier (kcal/mol) |
|---|---|---|
| CNC[C@@H]1C(C)=C[C@@]1(C)Br | -3.6 ± 0.7 | 57.5 ± 0.7 |
| C=CC(C)(Br)C/C(C)=N/C | -14.2 ± 0.7 | 59.2 ± 2.1 |
| C=NC.CC1=CC(C)(Br)C1 | +16.4 ± 0.7 | 60.6 ± 2.1 |